Computed reactions, easiest found (electronic energies, gas phase; closed-shell steps only)

CC/C=C(\CC)C(C)=O
  C/C=C1/[C@@H](CC)[C@@]1(C)O   Ea = 73 ± 2 kcal/mol; reaction energy 34 ± 1 kcal/mol
  CCCC1(C(C)=O)CC1   Ea = 82 ± 2 kcal/mol; reaction energy 8 ± 1 kcal/mol